Easiest reactions found, calculated (gas phase, electronic energies; products apart; from a machine-learned potential, ±0.6 kcal/mol)

**CB1OCCC1(C)C=O**

| product | barrier (kcal/mol) | reaction energy (kcal/mol) | kind |
|---|---|---|---|
| CB1OC=C(C)CCO1 | 23.5 | -19.4 | [1,3] shift of a group |
| CB1CC(C=O)CCO1 | 66.5 | -0.5 |  |
| CBOC/C=C(/C)C=O | 69.2 | 26.6 |  |
| C=C1CCOB1C.C=O | 76.2 | 32.5 | loss of formaldehyde |